Easiest reactions found, calculated (gas phase, no zero-point energy; products apart; closed-shell steps only; machine-learned potential)

Reactant: CSSC1=CNC1C
Product: C/C=C(/C=N)SSC
Reaction energy: -18 ± 1 kcal/mol
Barrier: 26 ± 1 kcal/mol

Reactant: CSSC1=CNC1C
Product: CC1N=CC1=S.CS
Reaction energy: 20 ± 1 kcal/mol
Barrier: 59 ± 1 kcal/mol

Reactant: O[C@@H]1NC[C@]1(F)CCl
Product: NCC(F)(C=O)CCl
Reaction energy: -9 ± 1 kcal/mol
Barrier: 38 ± 1 kcal/mol

Reactant: O[C@@H]1NC[C@]1(F)CCl
Product: FC1(CCl)C=NC1.O
Reaction energy: 19 ± 1 kcal/mol
Barrier: 62 ± 1 kcal/mol

Reactant: O[C@@H]1NC[C@]1(F)CCl
Product: O[C@@H]1NCC[C@]1(F)Cl
Reaction energy: -17 ± 1 kcal/mol
Barrier: 63 ± 1 kcal/mol

Reactant: O[C@@H]1NC[C@]1(F)CCl
Product: O[C@H]1C[C@@](F)(Cl)CN1
Reaction energy: -18 ± 1 kcal/mol
Barrier: 66 ± 1 kcal/mol

Reactant: O[C@@H]1NC[C@]1(F)CCl
Product: F.OC1NC/C1=C/Cl
Reaction energy: 19 ± 1 kcal/mol
Barrier: 74 ± 1 kcal/mol

Reactant: O[C@@H]1NC[C@]1(F)CCl
Product: F.OC1=C(CCl)CN1
Reaction energy: 17 ± 1 kcal/mol
Barrier: 79 ± 1 kcal/mol

Reactant: O[C@@H]1NC[C@]1(F)CCl
Product: O=CNCC(F)CCl
Reaction energy: -25 ± 1 kcal/mol
Barrier: 81 ± 1 kcal/mol

Reactant: COc1ccc(C(C)CO)cc1
Product: C/C=C1\C=CC(OC)=CC1.C=O
Reaction energy: 50 ± 1 kcal/mol
Barrier: 61 ± 1 kcal/mol

Reactant: COc1ccc(C(C)CO)cc1
Product: COC1=CC=C2[C@@H](C)CO[C@@H]2C1
Reaction energy: 22 ± 1 kcal/mol
Barrier: 83 ± 1 kcal/mol

Reactant: COc1ccc(C(C)CO)cc1
Product: C=O.CCc1ccc(OC)cc1
Reaction energy: 21 ± 1 kcal/mol
Barrier: 93 ± 1 kcal/mol

Reactant: CCN(C)C1(CSC)CS1
Product: CCN(C)/C(=C/S)CSC
Reaction energy: 3 ± 1 kcal/mol
Barrier: 44 ± 1 kcal/mol

Reactant: CCN(C)C1(CSC)CS1
Product: CC[NH+](C)/C(=C/SC)C[S-]
Reaction energy: 35 ± 1 kcal/mol
Barrier: 63 ± 1 kcal/mol

Reactant: CCN(C)C1(CSC)CS1
Product: CC[NH+](C)C1(CSC)[CH-]S1
Reaction energy: 57 ± 1 kcal/mol
Barrier: 65 ± 1 kcal/mol

Reactant: CCN(C)C1(CSC)CS1
Product: CCSC/C(CSC)=N\C
Reaction energy: -6 ± 1 kcal/mol
Barrier: 71 ± 1 kcal/mol

Reactant: O=C1S[C@@]2(F)C[C@@H]1C=N2
Product: FC1=NC=CC1.O=C=S
Reaction energy: -2 ± 1 kcal/mol
Barrier: 27 ± 1 kcal/mol

Reactant: O=C1S[C@@]2(F)C[C@@H]1C=N2
Product: [C-]#[N+]C1(F)CCC(=O)S1
Reaction energy: 12 ± 1 kcal/mol
Barrier: 67 ± 1 kcal/mol

Reactant: O=C1S[C@@]2(F)C[C@@H]1C=N2
Product: OC1=C2C=NC(F)(C2)S1
Reaction energy: 59 ± 1 kcal/mol
Barrier: 77 ± 1 kcal/mol

Reactant: O=C1S[C@@]2(F)C[C@@H]1C=N2
Product: O=C=C/C=N\C(=S)CF
Reaction energy: 29 ± 1 kcal/mol
Barrier: 91 ± 1 kcal/mol

Reactant: OC[C@@]1(OC(=S)Cl)NN[C@H]1S
Product: NNC(C=S)(CO)OC(=S)Cl
Reaction energy: -4 ± 1 kcal/mol
Barrier: 38 ± 1 kcal/mol

Reactant: OC[C@@]1(OC(=S)Cl)NN[C@H]1S
Product: OCC(NNC=S)OC(=S)Cl
Reaction energy: -22 ± 1 kcal/mol
Barrier: 67 ± 1 kcal/mol

Reactant: OC[C@@]1(OC(=S)Cl)NN[C@H]1S
Product: N=[NH+]C(CO)(C[S-])OC(=S)Cl
Reaction energy: 32 ± 2 kcal/mol
Barrier: 68 ± 1 kcal/mol